[4+2] cycloaddition: 10 computed examples (gas phase, no zero-point energy; relative to separate molecules; closed-shell steps only; machine-learned potential, ±0.8 kcal/mol)

(reaction energy, barrier; kcal/mol)
C=C(Cl)/C=C/C.CC(Br)SC=S>>C[C@H]1C=C(Cl)CS[C@@H]1S[C@H](C)Br  -31.6  16.1
C=CC(Br)=C=S.CON=C=S>>CO/N=C1/SCC=C(Br)C1=S  -41.3  17.4
C=C1C=C(C)N1.NCCC(=S)S>>C[C@]12C=C(C[C@@](S)(CCN)S1)N2  6.3  21.3
C#CC(=S)C=S.CS/C(C)=C/F>>CS[C@]1(C)SC(C=S)=C=C[C@H]1F  -25.3  22.1
C=C1CC1CN.Fc1cncs1>>NC[C@H]1C[C@@]12C[C@]1(F)C=N[C@H]2S1  -28.9  24.1
C#C/C=C\OC.FC1=CC(Cl)O1>>CO[C@H]1C=C=C[C@H]2[C@H](Cl)O[C@]21F  -31.3  30.2
O=c1cccco1.Oc1ccno1>>O=C1O[C@H]2C=C[C@@H]1[C@H]1C=C(O)ON21  5.1  32.6
CC(F)=C=C=O.NSCCC=O>>C[C@]1(F)C#CO[C@H](CCSN)O1  40.3  42.1
CC#CSCC.N=C1C=CN1>>CCSC1=C(C)NC2=CC1N2  4.0  42.1
O=C1[C@@H]2P[C@H]12.O=C=C=C=O>>O=C1C#CO[C@@]2(O1)[C@H]1P[C@H]12  54.4  56.5